Easiest reactions found, calculated (gas phase, electronic energies; relative to the pair in contact; products in contact; ±0.8 kcal/mol)

From C=[N+]([O-])[O-].NCOC(F)(F)F

| product | barrier (kcal/mol) | reaction energy (kcal/mol) | kind |
|---|---|---|---|
| C=N.C[N+](=O)[O-].[O-]C(F)(F)F | 14.2 | -17.1 |  |